Calculated relative energies of isomers, kJ/mol (electronic energies, gas phase; best shapes found; from a machine-learned potential, ±2 kJ/mol)

| isomer | energy |
|---|---|
| C[C@@H]1[C@H](C)CS[C@H]1C | 0 |
| C[C@@H]1SC(C)(C)[C@H]1C | 45 |
| C=C(C)[C@@H](C)[C@H](C)S | 80 |
| C[C@H]1[C@@H](S)CC1(C)C | 84 |